Loss of hydrogen sulfide, calculated (gas phase, electronic energies; products apart; closed-shell steps only; ±0.5 kcal/mol)

(barrier, reaction energy; kcal/mol)
C[C@@H]1NC[C@H](S)N[C@]1(C)F → C[C@@H]1NCC=N[C@]1(C)F.S: 45.2, 21.5
COC(=O)/C=C/C(O)S → COC(=O)/C=C/C=O.S: 45.5, 9.8
N[C@@]1(Cl)CN[C@@H]1S → NC1(Cl)C=NC1.S: 52.5, 22.2
N/C(=C/CS)CF → C=CC(=N)CF.S: 54.1, 16.1
C/N=C(\C=O)C(O)S → CN=C(C=O)C=O.S: 55.2, 14.4
CCC#C/N=C\S → S.[C-]#[N+]C#CCC: 66.4, 28.0